Computed activation energies (gas phase, electronic energies; relative to separate molecules)

CC(C=[CH2:4])=[CH2:3].C[C:1](OC(=O)CN)=[O:2]>>CC1=C[CH2:4][O:2][C:1](C)(OC(=O)CN)[CH2:3]1
formed C1–C3, O2–C4
Ea = 31.9 ± 0.9 kcal/mol

C=C[C:4](C)=[CH2:3].CC(=O)OC([CH2:1]N)=[O:2]>>C=C[C:4](C)([O:2]/C(OC(C)=O)=[CH:1]/N)[CH3:3]
broken C1–H5; formed O2–C4, H5–C3
Ea = 38.6 ± 0.9 kcal/mol

C=C[C:3](C)=[CH2:2].NCC(=O)OC(=O)[CH3:1]>>C=C[C:3](C)([CH2:1]C(=O)OC(=O)CN)[CH3:2]
broken C1–H4; formed C1–C3, H4–C2
Ea = 54.3 ± 2.2 kcal/mol

* * *

CC(=O)OC(=O)C[SiH3:1].CC(C=[CH2:3])=[CH2:2]>>CC(=O)OC(=O)C[SiH2:1][CH2:2]/C(C)=C\[CH3:3]
broken Si1–H4; formed Si1–C2, H4–C3
Ea = 34.2 ± 0.9 kcal/mol

* * *

C[C:1](OC(=O)CC1CC1)=[O:2].C[SH:3]>>C[C:1](OC(=O)CC1CC1)([OH:2])[S:3]C
broken S3–H4; formed C1–S3, O2–H4
Ea = 40.2 ± 0.8 kcal/mol

C[SH:3].O=C(CC1CC1)O[C:1](=O)[CH3:2]>>C[S:3][C:1](=O)OC(=O)CC1CC1.[CH4:2]
broken C1–C2, S3–H4; formed C1–S3, C2–H4
Ea = 80.2 ± 0.8 kcal/mol

* * *

CCC(=[O:1])[O:2][C:3](C)=O.C[SH:4]>>CCC([OH:1])=[O:2].C[C:3](=O)[S:4]C
broken O2–C3, S4–H5; formed O1–H5, C3–S4
Ea = 21.1 ± 0.7 kcal/mol

CC[C:1](=O)[O:2]C(C)=O.C[SH:3]>>CC(=O)[OH:2].CC[C:1](=O)[S:3]C
broken C1–O2, S3–H4; formed C1–S3, O2–H4
Ea = 33.2 ± 0.7 kcal/mol

* * *

CN(C)CC(=O)O[C:1](C)=[O:2].C[SH:3]>>CN(C)CC(=O)O[C:1](C)([OH:2])[S:3]C
broken S3–H4; formed C1–S3, O2–H4
Ea = 44.4 ± 0.8 kcal/mol

CC(=O)O[C:1](CN(C)C)=[O:2].C[SH:3]>>CC(=O)O[C:1](CN(C)C)([OH:2])[S:3]C
broken S3–H4; formed C1–S3, O2–H4
Ea = 45.3 ± 0.8 kcal/mol

CN(C)CC(=O)[O:1][C:2](C)=O.C[SH:3]>>CN(C)CC(=O)[O:1][S:3]C.C[CH:2]=O
broken O1–C2, S3–H4; formed O1–S3, C2–H4
Ea = 88.6 ± 2.2 kcal/mol

* * *

CC(=O)O[C:1](CCO)=[O:2].C[SH:3]>>CC(=O)O[C:1](CCO)([OH:2])[S:3]C
broken S3–H4; formed C1–S3, O2–H4
Ea = 39.1 ± 0.8 kcal/mol

C[C:2](=O)[O:1]C(=O)CCO.S[CH3:3]>>C[C:2](=O)[CH2:3]S.O=C(CCO)[OH:1]
broken O1–C2, C3–H4; formed O1–H4, C2–C3
Ea = 61.0 ± 0.8 kcal/mol

CC(=O)[O:2][C:1](=O)CCO.S[CH3:3]>>CC(=O)[OH:2].O=[C:1](CCO)[CH2:3]S
broken C1–O2, C3–H4; formed C1–C3, O2–H4
Ea = 69.6 ± 0.8 kcal/mol

CC(=O)O[C:2](=O)[CH2:1]CO.C[SH:3]>>CC(=O)O[C:2](=O)[S:3]C.OC[CH3:1]
broken C1–C2, S3–H4; formed C1–H4, C2–S3
Ea = 75.3 ± 0.8 kcal/mol

* * *

CC(=O)O[C:1](CC(F)(F)F)=[O:2].C[SH:3]>>CC(=O)O[C:1](CC(F)(F)F)([OH:2])[S:3]C
broken S3–H4; formed C1–S3, O2–H4
Ea = 38.4 ± 0.9 kcal/mol

* * *

CC(=O)[O:2][C:1](=O)CC(F)F.C[SH:3]>>CC(=O)[OH:2].C[S:3][C:1](=O)CC(F)F
broken C1–O2, S3–H4; formed C1–S3, O2–H4
Ea = 40.0 ± 0.8 kcal/mol

CC(=O)O[C:1](CC(F)F)=[O:2].C[SH:3]>>CC(=O)O[C:1](CC(F)F)([OH:2])[S:3]C
broken S3–H4; formed C1–S3, O2–H4
Ea = 41.8 ± 0.8 kcal/mol

C[C:1](OC(=O)CC(F)F)=[O:2].C[SH:3]>>C[C:1](OC(=O)CC(F)F)([OH:2])[S:3]C
broken S3–H4; formed C1–S3, O2–H4
Ea = 44.7 ± 0.8 kcal/mol

C[SH:3].O=C(CC(F)F)O[C:1](=O)[CH3:2]>>C[S:3][C:1](=O)OC(=O)CC(F)F.[CH4:2]
broken C1–C2, S3–H4; formed C1–S3, C2–H4
Ea = 78.6 ± 0.8 kcal/mol

* * *

CC([O:2][C:1](C)=O)=[O:3].C[SH:4]>>CC(=[O:2])[OH:3].C[C:1](=O)[S:4]C
broken C1–O2, S4–H5; formed C1–S4, O3–H5
Ea = 20.4 ± 0.7 kcal/mol

CC(=O)O[C:1](C)=[O:2].C[SH:3]>>CC(=O)O[C:1](C)([OH:2])[S:3]C
broken S3–H4; formed C1–S3, O2–H4
Ea = 41.9 ± 0.6 kcal/mol

CC(=O)[O:2][C:1](C)=O.S[CH3:3]>>CC(=O)[OH:2].C[C:1](=O)[CH2:3]S
broken C1–O2, C3–H4; formed C1–C3, O2–H4
Ea = 63.3 ± 0.7 kcal/mol

* * *

CC([O:2][C:1](=O)COC(F)(F)F)=[O:3].C[SH:4]>>CC(=[O:2])[OH:3].C[S:4][C:1](=O)COC(F)(F)F
broken C1–O2, S4–H5; formed C1–S4, O3–H5
Ea = 19.1 ± 1.0 kcal/mol

CC(=O)O[C:1](COC(F)(F)F)=[O:2].C[SH:3]>>CC(=O)O[C:1](COC(F)(F)F)([OH:2])[S:3]C
broken S3–H4; formed C1–S3, O2–H4
Ea = 37.7 ± 1.0 kcal/mol

CC(=O)O[C:2](=O)[CH2:1]OC(F)(F)F.C[SH:3]>>CC(=O)O[C:2](=O)[S:3]C.FC(F)(F)O[CH3:1]
broken C1–C2, S3–H4; formed C1–H4, C2–S3
Ea = 76.3 ± 1.0 kcal/mol

C[C:1](OC(=O)COC(F)(F)F)=[O:2].S[CH3:3]>>C[C:1](OC(=O)COC(F)(F)F)([OH:2])[CH2:3]S
broken C3–H4; formed C1–C3, O2–H4
Ea = 81.4 ± 1.0 kcal/mol

* * *

C[C:3](=O)[O:2]C(CBr)=[O:1].C[SH:4]>>BrCC([OH:1])=[O:2].C[C:3](=O)[S:4]C
broken O2–C3, S4–H5; formed O1–H5, C3–S4
Ea = 20.9 ± 0.7 kcal/mol

CC(=O)[O:2][C:1](=O)CBr.C[SH:3]>>CC(=O)[OH:2].C[S:3][C:1](=O)CBr
broken C1–O2, S3–H4; formed C1–S3, O2–H4
Ea = 35.4 ± 0.7 kcal/mol

C[C:1](OC(=O)CBr)=[O:2].C[SH:3]>>C[C:1](OC(=O)CBr)([OH:2])[S:3]C
broken S3–H4; formed C1–S3, O2–H4
Ea = 41.4 ± 0.7 kcal/mol

C[SH:3].O=C(CBr)O[C:1](=O)[CH3:2]>>C[S:3][C:1](=O)OC(=O)CBr.[CH4:2]
broken C1–C2, S3–H4; formed C1–S3, C2–H4
Ea = 77.2 ± 0.7 kcal/mol

CC(=O)[O:2][C:1](=O)CBr.C[SH:3]>>CC(=O)[O:2][S:3]C.O=[CH:1]CBr
broken C1–O2, S3–H4; formed C1–H4, O2–S3
Ea = 89.9 ± 2.1 kcal/mol

* * *

C=CCCC(=O)O[C:1](C)=[O:2].C[SH:3]>>C=CCCC(=O)O[C:1](C)([OH:2])[S:3]C
broken S3–H4; formed C1–S3, O2–H4
Ea = 43.6 ± 0.8 kcal/mol

CC(=O)OC(=O)CC[CH:1]=[CH2:2].C[SH:3]>>CC(=O)OC(=O)CC[CH:1]([CH3:2])[S:3]C
broken S3–H4; formed C1–S3, C2–H4
Ea = 45.4 ± 0.9 kcal/mol

C=CCCC(=O)[O:1][C:2](C)=O.C[SH:3]>>C=CCCC(=O)[O:1][S:3]C.C[CH:2]=O
broken O1–C2, S3–H4; formed O1–S3, C2–H4
Ea = 86.6 ± 2.2 kcal/mol